Computed activation energies (gas phase, electronic energies)

{"reactant": "C=C1O[C@](C)(O)N2O[C@@H]12", "reactions_kcal_mol": [{"product": "C=C1OC(C)(O)NC1=O", "barrier": 40, "error": 2}, {"product": "C=C(O)C1ON1C(C)=O", "barrier": 42, "error": 1}, {"product": "CC(=O)C1ON1C(C)=O", "barrier": 43, "error": 1}, {"product": "C=C(OC(C)=O)C1NO1", "barrier": 48, "error": 1}, {"product": "C/C(O)=N\\C=O.C=C=O", "barrier": 53, "error": 2, "type": "loss of ketene"}]}
{"reactant": "CCC(C)O/C=C(\\NC)OC", "reactions_kcal_mol": [{"product": "C=CCC.CNC(C=O)OC", "barrier": 49, "error": 1}, {"product": "C=C.C=C(NC)OC.CC=O", "barrier": 94, "error": 2}]}